Easiest reactions found, calculated (gas phase, no zero-point energy; reactants and products apart; closed-shell steps only; from a machine-learned potential)

reaction, barrier, reaction energy (kcal/mol)
CCC1CC=C1S>>C=C/C(S)=C/CC  33 ± 1  -8 ± 1
CCC1CC=C1S>>CCC1CCC1=S  50 ± 1  -7 ± 1
CCC1CC=C1S>>CC[C@@H]1C[C@H]1C=S  53 ± 2  -3 ± 1
CCC1CC=C1S>>C=C.SC1=CCC1  59 ± 1  28 ± 1
CCC1CC=C1S>>CCCCC=C=S  65 ± 1  -4 ± 1
NOCCSN>>C=CON.NS  60 ± 1  23 ± 1
NOCCSN>>N.NSCC=O  64 ± 1  -33 ± 1
NOCCSN>>CC(ON)SN  90 ± 1  -3 ± 1
C=C[C@@H](NCC)[C@H](C)CS>>C/C=C/C(C)CS.CC=N  46 ± 1  9 ± 1
C=C[C@@H](NCC)[C@H](C)CS>>C[C@@H]1CC[C@H]([C@H](C)CS)N1  94 ± 1  -20 ± 1
C=C[C@@H](NCC)[C@H](C)CS>>C[C@H](CS)[C@@H]1NCC[C@H]1C  95 ± 1  -18 ± 1
BrCCC1=CC1.CC(=O)OS>>CC(O)(OS)C1(CCBr)C=C1  35 ± 1  -3 ± 1
C=C(Cl)CNO.COC1CC1=O>>C=C(Cl)CNOC(=O)C[CH-][OH+]C  30 ± 1  9 ± 1
C/N=C(\C)C(C)C(=O)C(C)=S>>CN/C(C)=C(/C)C(=O)C(C)=S  52 ± 1  -4 ± 1
C/N=C(\C)C(C)C(=O)C(C)=S>>C=C1[C@@H](C)C(=O)[C@H](C)SN1C  54 ± 1  0 ± 1
C/N=C(\C)C(C)C(=O)C(C)=S>>C/N=C(\C)[C@@]1(C)S[C@H](C)C1=O  68 ± 1  -3 ± 1
C/N=C(\C)C(C)C(=O)C(C)=S>>C=C/C(C)=N/C.CC(=S)C=O  80 ± 1  30 ± 1
C/N=C(\C)C(C)C(=O)C(C)=S>>C/N=C(C)/C(C)=C(\O)C(C)=S  82 ± 1  2 ± 1